[1,4] shift of a group: 5 computed examples (gas phase, no zero-point energy; closed-shell steps only; ±0.03 eV)

(barrier; eV)
- C/C(=C/N)N1CC1=O → CC1=C[NH2+]C(=O)C[N-]1: 0.98
- CSCC(C)([O-])O → COC(C)(O)C[S-]: 2.30
- CS(=O)CC(C)([O-])O → COC(C)(O)CS[O-]: 2.47
- CC([O-])(O)CS(C)(=O)=O → COC(C)(O)CS(=O)[O-]: 2.77
- C[N+](=O)C=S(C)(=O)[O-] → CON(C)C=S(=O)=O: 3.56